Easiest computed reactions found for OCC1=CCC1, by partner (electronic energies, gas phase; reactants and products apart)

- nitrone → CN1C[C@H]2CC[C@@]2(CO)O1 (barrier 45 ± 3 kJ/mol, reaction energy -180 ± 3 kJ/mol)
- pyridine → OC[C@]12CC[C@H]1[C@H]1C=C[C@@H]2N=C1 (barrier 117 ± 4 kJ/mol, reaction energy -46 ± 4 kJ/mol)
- hydrogen bromide → OCC1(Br)CCC1 (barrier 85 ± 2 kJ/mol, reaction energy -118 ± 2 kJ/mol)
- phosphine → OCC1(P)CCC1 (barrier 175 ± 2 kJ/mol, reaction energy -117 ± 2 kJ/mol)
- methylborane → CBC1(CO)CCC1 (barrier -24 ± 2 kJ/mol, reaction energy -151 ± 2 kJ/mol)
- hydrogen fluoride → OCC1(F)CCC1 (barrier 158 ± 2 kJ/mol, reaction energy -94 ± 2 kJ/mol)
- ethanol → CCOC1(CO)CCC1 (barrier 194 ± 2 kJ/mol, reaction energy -103 ± 2 kJ/mol)
- borane → BC1CC=C1CO.[H][H] (barrier 66 ± 2 kJ/mol, reaction energy -3 ± 2 kJ/mol)
- furan → OCC1=CC[C@H]1[C@H]1CC=CO1 (barrier 152 ± 2 kJ/mol, reaction energy -47 ± 2 kJ/mol)
- 1,3-butadiene → C=C[C@H](C)[C@H]1CC/C1=C/O (barrier 140 ± 2 kJ/mol, reaction energy -118 ± 2 kJ/mol)